Calculated relative energies of isomers, kcal/mol (gas phase, no zero-point energy; best shapes found; from a machine-learned potential, ±0.6 kcal/mol)

OC[C@H]1CO[C@H](Br)C1 < OC[C@H]1CO[C@@H](Br)C1 < OCC(/C=C/Br)CO < OC[C@H]1CO[C@H]1CBr
0.0, 0.3, 14.9, 21.8